Calculated reactions, lowest barriers found (gas phase, electronic energies; reactants and products apart; closed-shell steps only; machine-learned potential)

product, barrier, reaction energy (kJ/mol)

OC1=NC(F)(Cl)C(F)=C(O)C1
OC1=C(F)C(F)=NC(O)(Cl)C1	132 ± 3	15 ± 3
O=C1CC(O)=C(F)C(F)(Cl)N1	149 ± 3	-34 ± 3
F.Oc1cc(O)c(F)c(Cl)n1	197 ± 3	-48 ± 3
OC1=NC(Cl)=C(F)C(O)(F)C1	218 ± 3	-1 ± 3
OC1=N[C@@](F)(Cl)[C@]2(F)[C@H]1[C@@H]2O	306 ± 3	82 ± 3


C=C1OC1(O)F.S=C1CC=N1
O=C1C[C@@H]2CC(=S)N2[C@@]1(O)F	70 ± 3	-329 ± 3
O=C1C[C@@]2(CC=N2)S[C@]1(O)F	85 ± 3	-273 ± 3
O[C@@]1(F)O[C@]12C[C@H]1CC(=N1)S2	115 ± 3	-42 ± 3


N#CCCCN.OC1OCCO1
N=C(CCCN)OC1OCCO1	220 ± 4	-22 ± 4
N=C(CCCN)C1(O)OCCO1	394 ± 4	-54 ± 4


C1C2CP1SS2.N=NC1CCC1
C1CC(/N=N\SSP2CCC2)C1	261 ± 9	-20 ± 4
CC1CP(/N=N/C2CCC2)SS1	305 ± 4	-119 ± 4